Loss of water, calculated barrier and reaction energy (gas phase, no zero-point energy; products apart; closed-shell steps only; from a machine-learned potential)

(barrier, reaction energy; kJ/mol)
- C=C(C)C(N)(O)CCO → C=C(C)C(=N)CCO.O: 216 ± 3, +21 ± 3
- C/C=C/C([SiH3])(NCO)OC → C=NC([SiH3])(/C=C/C)OC.O: 268 ± 3, +56 ± 3
- CNNCC(N)P(C)O → C=PC(N)CNNC.O: 273 ± 3, +160 ± 3
- C/C(N)=C(/N)O → CC(N)=C=N.O: 287 ± 2, +115 ± 2
- C[C@@H](C/N=C\CF)C[C@@H](C)O → C/C=C/C(C)C/N=C\CF.O: 302 ± 3, +52 ± 3
- CCC(O)CCCl → C/C=C/CCCl.O: 304 ± 2, +54 ± 2
- N#C/C(=C/CO)SCBr → C=C=C(C#N)SCBr.O: 306 ± 3, +105 ± 3
- O[C@]12CC[C@H](CC1)C2 → C1=C2CCC(C1)C2.O: 390 ± 1, +280 ± 1